Computed reactions, easiest found (gas phase, no zero-point energy; relative to separate molecules; ±1 kcal/mol)

product, barrier, reaction energy (kcal/mol)

Reactions of CCn1[nH]nnc1=O.NC1=C(S)CS1
CCN1NN=N[C@]1(O)[C@@]1(S)CSC1=N	37.2	-3.2